Easiest reactions found, calculated (gas phase, electronic energies; relative to separate molecules; from a machine-learned potential, ±0.8 kcal/mol)

reaction, barrier, reaction energy (kcal/mol)
CCO.c1ccc(C2CO2)nc1 -> CCOCC(O)c1ccccn1 | 45.7 | -30.6
CCO.c1ccc(C2CO2)nc1 -> CCO[C@@]1([C@@H]2CO2)CC=CC=N1 | 64.6 | 15.3
CCO.c1ccc(C2CO2)nc1 -> CCO[C@@H]1C=NC([C@H]2CO2)=CC1 | 72.7 | 19.6